[R]C=O with dimethylborane (addition): computed barriers against R (gas phase, no zero-point energy; relative to separate molecules; lowest routes found; ±3 kJ/mol)

R = nitro: CBC.O=C[N+](=O)[O-] → CB(C)OC[N+](=O)[O-]

barrier, reaction energy (kJ/mol)
R = cyclobutyl, 12, -229
R = phenyl, 12, -216
R = fluoro, 37, -191
R = 2-oxopropyl, 15, -241
R = methylsulfinyl, 23, -252
R = methoxycarbonyl, 18, -251
R = nitro, 26, -254